Calculated reaction path (electronic energies, gas phase; ±3 kJ/mol)

N=C(Cl)C1(NN)CC1=N → C=C([NH-])/C(=[NH+]/N)C(=N)Cl (ring opening)

16
reactant, positions in Å
N 1.13 1.88 1.45
C 1.19 0.99 0.56
Cl 2.66 0.87 -0.37
C 0.15 -0.01 0.17
N 0.52 -1.39 0.32
N 1.06 -2.03 -0.83
C -0.80 0.42 -1.00
C -1.24 0.38 0.40
N -2.09 0.56 1.32
H 0.22 1.82 1.92
H -0.26 -1.93 0.65
H 0.65 -1.65 -1.68
H 2.05 -1.81 -0.86
H -1.13 -0.37 -1.66
H -0.63 1.38 -1.46
H -2.97 0.88 0.92

16
transition state, 68 kJ/mol above the reactant
N 1.15 1.79 1.36
C 1.23 0.89 0.50
Cl 2.68 0.82 -0.49
C 0.17 -0.11 0.22
N 0.38 -1.42 0.04
N 1.43 -2.02 -0.69
C -1.51 0.35 -1.05
C -1.21 0.36 0.34
N -1.66 0.99 1.36
H 0.24 1.72 1.84
H -0.45 -1.99 0.05
H 1.65 -1.43 -1.49
H 2.25 -2.04 -0.10
H -1.22 -0.48 -1.68
H -2.04 1.18 -1.50
H -2.56 1.41 1.14

16
product, 59 kJ/mol relative to the reactant
N 1.27 1.94 1.13
C 1.38 1.03 0.29
Cl 2.84 0.90 -0.70
C 0.29 0.06 0.03
N 0.45 -1.22 -0.19
N 1.58 -1.93 -0.59
C -1.94 -0.09 -0.80
C -1.12 0.49 0.17
N -1.34 1.31 1.18
H 0.27 1.90 1.50
H -0.44 -1.71 -0.29
H 2.37 -1.30 -0.64
H 1.75 -2.65 0.10
H -1.52 -0.53 -1.68
H -3.00 0.14 -0.81
H -2.29 1.67 1.15

Changing bonds at start, saddle and product (Å; atoms numbered as listed): C4-C7 1.57, 2.16, 2.39